Computed reactions and their energies (electronic energies, gas phase; products apart; machine-learned potential, ±1.5 kJ/mol)

C1OC12[BH2-:1][SH+:2]2>>C1OC12[BH:1][S:2]2.[H:3][H:4]
broken B1–H3, S2–H4; formed H3–H4
energy change +70 kJ/mol

[BH2-]1[C:1]2(C[O:3]2)[SH+:2]1>>[BH2-]1[C:1](C[OH:3])=[S+:2]1
broken C1–O3, S2–H4; formed O3–H4
energy change -71 kJ/mol

C1O[C:2]12[BH2-:1][SH+:3]2>>C1O/[C:2]1=[S+:3]/[BH3-:1]
broken B1–C2, S3–H4; formed B1–H4
energy change +63 kJ/mol